Computed reactions, easiest found (gas phase, electronic energies; reactants and products apart; closed-shell steps only)

**SC1(CCCl)CC1**
* CCC(=S)CCCl, Ea = 57.3 ± 0.5 kcal/mol   energy change -10.8 ± 0.5 kcal/mol
* C=CC1(S)CC1.Cl, Ea = 60.5 ± 0.5 kcal/mol   energy change 19.1 ± 0.5 kcal/mol
* C=CC(S)CCCl, Ea = 67.9 ± 0.5 kcal/mol   energy change -4.4 ± 0.5 kcal/mol
* CC1(CCCl)CS1, Ea = 78.2 ± 2.1 kcal/mol   energy change -11.3 ± 0.5 kcal/mol
* ClCC=C1CC1.S, Ea = 84.1 ± 0.5 kcal/mol   energy change 32.2 ± 0.5 kcal/mol
* ClCCC1=CC1.S, Ea = 86.8 ± 2.1 kcal/mol   energy change 46.1 ± 0.5 kcal/mol
* CCCl.S=C1CC1, Ea = 91.2 ± 0.5 kcal/mol   energy change 32.1 ± 0.5 kcal/mol

* * *

**OC(Cl)C1=NCC=CO1**
* Cl.O=CC1=NCC=CO1, Ea = 40.5 ± 0.6 kcal/mol   energy change 13.9 ± 0.6 kcal/mol
* C=CC=O.N#CC(O)Cl, Ea = 44.3 ± 0.7 kcal/mol   energy change 23.6 ± 0.6 kcal/mol
* Cl.O/C=C1\N=CC=CO1, Ea = 62.1 ± 2.1 kcal/mol   energy change 19.9 ± 0.6 kcal/mol
* C#C.C=NC(=O)C(O)Cl, Ea = 69.3 ± 0.6 kcal/mol   energy change 48.0 ± 0.6 kcal/mol
* O/C(Cl)=C1/NCC=CO1, Ea = 70.1 ± 0.6 kcal/mol   energy change 17.2 ± 0.6 kcal/mol
* O[C@H](Cl)[C@@]12NC=C[C@@H]1O2, Ea = 80.8 ± 0.7 kcal/mol   energy change 13.4 ± 0.6 kcal/mol

* * *

**C#[N+][O-].COCOCC1CC1**
* COC[O+](/C=N\[O-])CC1CC1, Ea = 32.3 ± 0.8 kcal/mol   energy change 30.4 ± 0.8 kcal/mol

* * *

**CC(=O)NC(C=O)/C=C\OC(C)=O**
* CC(=O)O/C=C\[C@H]1N=C(C)O[C@H]1O, Ea = 46.9 ± 0.9 kcal/mol   energy change 3.5 ± 0.9 kcal/mol
* C=C=O.CC(=O)NC(C=O)/C=C\O, Ea = 66.8 ± 0.9 kcal/mol   energy change 35.5 ± 0.9 kcal/mol
* CC(=O)O/C=C\C(C=O)/N=C(/C)O, Ea = 67.7 ± 0.9 kcal/mol   energy change 11.9 ± 0.9 kcal/mol
* C=C=O.CC(=O)O/C=C\C(N)C=O, Ea = 75.4 ± 0.9 kcal/mol   energy change 40.9 ± 0.9 kcal/mol